Lowest calculated barriers found (electronic energies, gas phase; products apart; closed-shell steps only; ±0.02 eV)

CON(C)/C(O)=C(/C)S
- C/N=C(\O)C(C)=S.CO: energy change -1.38 eV, barrier 1.17 eV
- C/N=C(/O)C(C)=S.CO: energy change -1.06 eV, barrier 1.25 eV
- CON(C)C(O)C(C)=S: energy change 0.05 eV, barrier 2.72 eV


C=C(O)/C=N/CCO
- C=NCC(=C)O.C=O: energy change 1.30 eV, barrier 2.64 eV
- C=C(O)C1NCCO1: energy change 0.00 eV, barrier 2.76 eV
- CC(=O)/C=N/CCO: energy change -0.20 eV, barrier 3.03 eV
- C=C/N=C/C(=C)O.O: energy change 0.41 eV, barrier 3.24 eV
- C=C=C=NCCO.O: energy change 1.96 eV, barrier 4.42 eV
- C=C=O.C=NCCO: energy change 1.16 eV, barrier 4.68 eV


NCCCN(C=O)C(O)=S
- NCCC/N=C/O.O=C=S: energy change 0.25 eV, barrier 0.65 eV
- NCCCN(C=O)C(=O)S: energy change -0.09 eV, barrier 1.55 eV
- C=CCN.O=CNC(O)=S: energy change 1.16 eV, barrier 3.50 eV


C=C[C@](C)(CC)[C@H]1C2=C[C@@H]21
- C=CC(C)(C=C1C=C1)CC: energy change -0.79 eV, barrier 1.57 eV
- C=C[C@](C)(CC)C1=C2C[C@@H]21: energy change -0.13 eV, barrier 3.45 eV